Calculated barriers (gas phase, electronic energies; machine-learned potential)

reaction, barrier (kcal/mol)
BrC1=CCSS1>>S=C(Br)C1CS1  51 ± 2
BrC1=CCSS1>>S=C(Br)/C=C\S  60 ± 2
BrC1=CCSS1>>BrSC1=CCS1  69 ± 1